Calculated reactions, lowest barriers found (electronic energies, gas phase; products in contact; closed-shell steps only; machine-learned potential)

{"reactant": "C=C[CH+]c1ccc(C)cc1", "reactions_kcal_mol": [{"product": "C=C=CC1C=C[C+](C)C=C1", "barrier": 60, "reaction_energy": 41, "error": 1}]}

{"reactant": "C=C[CH+]C1CO1", "reactions_kcal_mol": [{"product": "C=CC1C=[O+]C1", "barrier": 15, "reaction_energy": -12, "error": 1, "type": "[1,2] shift of a group"}, {"product": "C=C/C=C\\[O+]=C", "barrier": 16, "reaction_energy": -9, "error": 1, "type": "ring opening"}, {"product": "C=C/C=C/[O+]=C", "barrier": 16, "reaction_energy": -10, "error": 1, "type": "ring opening"}, {"product": "C=CCC1=[O+]C1", "barrier": 21, "reaction_energy": -1, "error": 1, "type": "[1,2] hydrogen shift"}, {"product": "C=C/C=[O+]\\C=C", "barrier": 32, "reaction_energy": -22, "error": 1}, {"product": "C=CCC1C=[O+]1", "barrier": 46, "reaction_energy": 9, "error": 1, "type": "[1,3] hydrogen shift"}, {"product": "C#C.C=CC=[OH+]", "barrier": 66, "reaction_energy": -1, "error": 2, "type": "loss of acetylene"}]}

{"reactant": "C=C[CH+]C(C)=O", "reactions_kcal_mol": [{"product": "C=CC(C)C#[O+]", "barrier": 16, "reaction_energy": -23, "error": 1, "type": "[1,2] shift of a group"}, {"product": "C=CCCC#[O+]", "barrier": 38, "reaction_energy": -22, "error": 1}]}

{"reactant": "C=C[CH+]C(F)(F)F", "reactions_kcal_mol": [{"product": "C=CC(F)[C+](F)F", "barrier": 24, "reaction_energy": 13, "error": 1, "type": "[1,2] shift of a group"}, {"product": "F[C+](F)[C@@H]1C[C@@H]1F", "barrier": 36, "reaction_energy": -1, "error": 1}]}